Loss of hydrogen chloride, calculated barrier and reaction energy (gas phase, no zero-point energy; products apart; closed-shell steps only; machine-learned potential, ±2 kJ/mol)

(barrier, reaction energy; kJ/mol)
- CO/C(N)=C(\Cl)CC(=N)Cl → COC1=C(Cl)CC(=N)N1.Cl: 139, 9
- CC1(Cl)OP1 → CC1=PO1.Cl: 191, 140
- CCC[C@](C)(Cl)[C@@H](O)CBr → C=C(CCC)C(O)CBr.Cl: 217, 97
- C[C@H]1CC[C@@](C)(Cl)C1=O → C=C1CCC(C)C1=O.Cl: 219, 79
- C=CC(C)(Cl)CCO → C=C=C(C)CCO.Cl: 252, 121
- CC(Cl)C(=O)OCO → C=CC(=O)OCO.Cl: 262, 68
- C/C(Cl)=C/C(C)O → C=C=CC(C)O.Cl: 269, 137
- C=C(Cl)C(C)CSC → C#CC(C)CSC.Cl: 296, 131
- CO/C(N)=C(\Cl)CC(=N)Cl → COC(N)=C=CC(=N)Cl.Cl: 312, 128
- CCOC[SiH](Cl)NN → CCO/C=[SiH]/NN.Cl: 345, 334